Computed reactions and their energies (gas phase, electronic energies; reactants and products apart; closed-shell steps only; ±0.6 kcal/mol)

# C1O[C@@H]2S[C@H]12.NC1(N)[C@@H]2O[C@@H]21
  NC1(N)[C@H]([O-])[C@@H]1[O+]1C[C@H]2S[C@H]21   energy change 13.2 kcal/mol

# CNCC(NC)OC
  C/N=C/CNC.CO   energy change 15.5 kcal/mol  (loss of methanol)

# C=CON(C)CCO
  C=NCCO.CC=O   energy change -26.7 kcal/mol  (loss of acetaldehyde)
  C/N=C/CO.CC=O   energy change -30.8 kcal/mol  (loss of acetaldehyde)
  C/N=C\CO.CC=O   energy change -23.2 kcal/mol  (loss of acetaldehyde)
  CNC(CO)CC=O   energy change -43.9 kcal/mol

# C[C@@H]1CC[SiH2]C[C@H]1C
  C=CC(C)CC[SiH2]C   energy change 17.9 kcal/mol
  CC[C@@H](C)[C@H](C)C=[SiH2]   energy change 46.0 kcal/mol

# NC1N=CCON1
  C1=CONC=N1.N   energy change 17.8 kcal/mol  (loss of ammonia)
  C=CNC(N)N=O   energy change 17.9 kcal/mol
  N=CCONC=N   energy change 13.4 kcal/mol
  N=C/N=C\CON   energy change 16.5 kcal/mol
  N/C=N/C=C\ON   energy change 8.4 kcal/mol
  N=C(N)/N=C\CO   energy change -38.6 kcal/mol
  NC(N)/N=C\C=O   energy change -26.3 kcal/mol

# CC(=O)OC[SiH2]c1ccc(Cl)cc1
  C[C@@]12OC[SiH2]C3=C[C@@H]1C(Cl)=C[C@H]3O2   energy change 62.0 kcal/mol
  C=C=O.OC[SiH2]c1ccc(Cl)cc1   energy change 42.8 kcal/mol  (loss of ketene)
  C[C@@]1(O)OC[SiH]=C2C=CC(Cl)=C[C@@H]21   energy change 58.9 kcal/mol

# C=CC1SN1C.ON1[SiH2]C1S
  C[C@@H](S[C@@H]1[SiH2]N1O)[C@H]1SN1C   energy change -26.0 kcal/mol  (addition)

# CC[SiH2]N(C)C(O)F
  CC[SiH2]N(C)C=O.F   energy change -3.5 kcal/mol  (loss of hydrogen fluoride)
  C/N=C/O.CC[SiH2]F   energy change -11.9 kcal/mol
  CC[SiH2]NC.O=CF   energy change 11.0 kcal/mol
  C/N=C/F.CC[SiH2]O   energy change 6.0 kcal/mol
  C/N=C(/O)F.CC[SiH3]   energy change 33.7 kcal/mol
  CC[SiH2]/N=C\O.CF   energy change 18.6 kcal/mol  (loss of fluoromethane)